Calculated relative energies of isomers, kcal/mol (electronic energies, gas phase; best shapes found; ±0.6 kcal/mol)

| isomer | energy |
|---|---|
| CC(=C=CO)NN=O | 0.0 |
| CC#CC(O)ON=N | 3.5 |
| CC(=C=CO)ON=N | 7.0 |

| isomer | energy |
|---|---|
| CC[C@@H](C)[Si@@](C)(O)F | 0.0 |
| CC[C@@](C)(F)[Si@H](C)O | 56.7 |
| [CH2-][Si@H]([OH2+])[C@](C)(F)CC | 127.1 |